Calculated relative energies of isomers, kJ/mol (electronic energies, gas phase; best shapes found; ±2 kJ/mol)

| isomer | energy |
|---|---|
| CC1C[Si](C)(C)S1 | 0 |
| C=CS[Si](C)(C)C | 27 |
| C[Si](C)(C)CC=S | 73 |
| C[Si](C)(C)/C=C\S | 91 |
| C[Si]1(C)CC(S)C1 | 104 |